Computed reactions, easiest found (gas phase, no zero-point energy; products apart)

Reactions of CC/C(C(=O)F)=C(/O)S

| product | reaction energy (kJ/mol) | barrier (kJ/mol) |
|---|---|---|
| CC/C(C(=O)S)=C(/O)F | 19 ± 3 | 26 ± 3 |
| CCC(=C=S)C(=O)F.O | 97 ± 3 | 202 ± 3 |
| CCC(C(=O)F)C(O)=S | 0 ± 3 | 243 ± 3 |
| CCC(=C=O)C(=O)F.S | 83 ± 3 | 243 ± 3 |

* * *

Reactions of C=C(/C=C/CC)C(O)O

| product | reaction energy (kJ/mol) | barrier (kJ/mol) |
|---|---|---|
| CCC1C=C(C(O)O)C1 | 41 ± 2 | 189 ± 2 |
| C=C(C=O)/C=C/CC.O | 30 ± 2 | 193 ± 2 |
| CC/C=C/[C@@]1(C)O[C@@H]1O | 47 ± 2 | 264 ± 2 |
| C=C1C[C@@H](CC)O[C@H]1O | -28 ± 2 | 317 ± 2 |
| C=C/C=C/CC.O=CO | 3 ± 2 | 330 ± 2 |
| C/C=C\C=C(\C)C(O)O | -2 ± 2 | 365 ± 2 |

* * *

Reactions of NNC1=NOO1

| product | reaction energy (kJ/mol) | barrier (kJ/mol) |
|---|---|---|
| NNC(=O)N=O | -261 ± 9 | 51 ± 9 |
| N[NH+]1N=C1O[O-] | 213 ± 2 | 233 ± 2 |